Computed reactions, easiest found (gas phase, electronic energies; reactants and products apart; closed-shell steps only; machine-learned potential, ±0.9 kcal/mol)

Start: CC(C=O)CP.O=CON1CN1
* C=O.CC(C=O)CPON1CN1, reaction energy 4.0 kcal/mol, activation energy 68.1 kcal/mol